Calculated reaction energies (gas phase, electronic energies; reactants and products apart; closed-shell steps only)

**ClC1(Cl)CNCN1**

| product | reaction energy (kcal/mol) |
|---|---|
| Cl.ClC1=NCNC1 | 8.3 ± 0.5 |
| C=NCC(=N)Cl.Cl | 18.6 ± 0.5 |
| Cl.ClC1=CNCN1 | 20.1 ± 0.5 |
| Cl.ClC12CN1CN2 | 50.3 ± 0.5 |
| Cl[C@@H]1NCN[C@@H]1Cl | -0.4 ± 0.5 |

---

**C=C=C[C@@](C)(F)[C@@H](C)N**

| product | reaction energy (kcal/mol) |
|---|---|
| C=C/C=C(/C)F.CC=N | 5.2 ± 0.6 |
| C=C=C=C(C)C(C)N.F | 21.9 ± 0.6 |
| C=C=C/C(C)=C(\C)N.F | 7.8 ± 0.6 |
| C=C=CC(C)(F)C=C.N | 18.7 ± 0.6 |

---

**CCSC(C)OC**

| product | reaction energy (kcal/mol) |
|---|---|
| C=COC.CCS | 22.4 ± 0.5 |
| C=CSCC.CO | 18.9 ± 0.5 |
| CC=S.CCOC | 23.5 ± 0.5 |

---

**C=C/C=N/C(O)=C(/C)S**

| product | reaction energy (kcal/mol) |
|---|---|
| CC1(S)CC=CN=C1O | -27.0 ± 0.6 |

---

**CC(C)OCNP**

| product | reaction energy (kcal/mol) |
|---|---|
| C=[NH+][PH-].CC(C)O | 32.8 ± 0.5 |
| C=NP.CC(C)O | 20.5 ± 0.5 |
| C=CC.OCNP | 18.8 ± 0.5 |
| CC(C)=O.CNP | 4.0 ± 0.5 |
| C=O.CC(C)NP | 17.1 ± 0.5 |
| COC(C)C.N=P | 26.9 ± 0.5 |

---

**CCN1SC(Cl)C1=C=O**

| product | reaction energy (kcal/mol) |
|---|---|
| CCN1[S+]2[CH-]C12C(=O)Cl | -27.6 ± 0.6 |
| CCN([S-])/C(C#[O+])=C/Cl | 16.8 ± 2.1 |
| CC/N=C1/C(=O)SC1Cl | -40.8 ± 0.6 |

---

**CC(N)=O.CCNSCO**

| product | reaction energy (kcal/mol) |
|---|---|
| CCN(SCO)C(C)(N)O | 1.4 ± 0.7 |
| CCN(SCO)C(C)=O.N | -3.4 ± 0.7 |
| CCNSC(O)C(C)=O.N | 8.0 ± 0.7 |
| C.CCNSCOC(N)=O | -8.2 ± 0.7 |
| CCNC(C)=O.NSCO | -1.5 ± 0.7 |

---

**C=C(N)/C(OC)=C(/C)C#N**

| product | reaction energy (kcal/mol) |
|---|---|
| COC1=C(N)CC2=NC21C | 46.6 ± 0.7 |
| C/C(C#N)=C1\OCC1(C)N | -3.7 ± 0.7 |
| C=C1NC(=N)C(C)=C1OC | -11.6 ± 0.7 |
| C=C1NC1(OC)C(C)=C=N | 52.2 ± 0.7 |
| COC1C(C)=C=NC=C1N | 46.9 ± 0.7 |